Substituent effects on [R]C=C=O with vinyl alcohol (addition), calculated (gas phase, no zero-point energy; relative to separate molecules; lowest routes found; ±0.6 kcal/mol)

R = aminomethyl: C=CO.NCC=C=O → C=CO/C(O)=C/CN

R,barrier relative to R = H / kcal/mol,reaction energy / kcal/mol
methoxy,-6.6,-20.9
trifluoromethoxy,-9.7,-21.6
methylthio,-0.4,-12.9
aminomethyl,-1.6,-16.6
H,0.0,-10.3
difluoromethyl,-3.1,-13.5
(R = H: 37.3 kcal/mol)